Computed reactions and their energies (electronic energies, gas phase; reactants and products apart; closed-shell steps only; ±1.7 kJ/mol)

reactant: C#CCO[C:1](C)=[O:2].C[SH:3]
product: C#CCO[C:1](C)([OH:2])[S:3]C
bonds: broken S3–H4; formed C1–S3, O2–H4
reaction energy: +16 kJ/mol

reactant: C[SH:4].O=C(OC[C:2]#[CH:3])[CH3:1]
product: C[SH+:4][CH-:3][CH:2]1COC(=O)[CH2:1]1
bonds: broken C1–H5; formed C1–C2, C2–H5, C3–S4
reaction energy: +16 kJ/mol

---

reactant: COC(=O)[CH2:1][B:2](O)O.C[OH:3]
product: COC(=O)[CH3:1].C[O:3][B:2](O)O
bonds: broken C1–B2, O3–H4; formed C1–H4, B2–O3
reaction energy: -114 kJ/mol

reactant: CO[C:2](=O)[CH2:1]B(O)O.C[OH:3]
product: CO[C:2](=O)[O:3]C.OB(O)[CH3:1]
bonds: broken C1–C2, O3–H4; formed C1–H4, C2–O3
reaction energy: -11 kJ/mol

---

reactant: COC(=O)C[C:1](O)=[O:2].C[OH:3]
product: COC(=O)C[C:1](O)([OH:2])[O:3]C
bonds: broken O3–H4; formed C1–O3, O2–H4
reaction energy: -19 kJ/mol

reactant: CO[C:1](CC(=O)O)=[O:2].C[OH:3]
product: CO[C:1](CC(=O)O)([OH:2])[O:3]C
bonds: broken O3–H4; formed C1–O3, O2–H4
reaction energy: -11 kJ/mol

reactant: COC(=O)C[C:1](=O)[OH:2].C[OH:3]
product: COC(=O)C[C:1](=O)[O:3]C.[OH2:2]
bonds: broken C1–O2, O3–H4; formed C1–O3, O2–H4
reaction energy: -16 kJ/mol

reactant: COC(=O)C[C:1](O)=[O:2].O[CH3:3]
product: COC(=O)C[CH:1](O)[OH:2].O[CH:3]
bonds: broken C3–H4, C3–H5; formed C1–H4, O2–H5
reaction energy: +307 kJ/mol

reactant: COC(=O)[CH2:1][C:2](=O)O.C[OH:3]
product: COC(=O)[CH3:1].C[O:3][C:2](=O)O
bonds: broken C1–C2, O3–H4; formed C1–H4, C2–O3
reaction energy: -37 kJ/mol

---

reactant: CO[C:2]([CH2:1]C1CC1)=[O:3].C[OH:4]
product: CO[C:2][OH:3].C[O:4][CH2:1]C1CC1
bonds: broken C1–C2, O4–H5; formed C1–O4, O3–H5
reaction energy: +236 kJ/mol

---

reactant: CO[C:1](CCCO)=[O:2].C[OH:3]
product: CO[C:1](CCCO)([OH:2])[O:3]C
bonds: broken O3–H4; formed C1–O3, O2–H4
reaction energy: +11 kJ/mol

reactant: O=C(CCCO)O[CH3:1].[CH3:2][OH:3]
product: O=C(CCCO)O[CH2:1][CH3:2].[OH2:3]
bonds: broken C1–H4, C2–O3; formed C1–C2, H4–O3
reaction energy: -67 kJ/mol

reactant: CO[C:2]([CH2:1]CCO)=[O:3].C[OH:4]
product: CO[C:2][OH:3].C[O:4][CH2:1]CCO
bonds: broken C1–C2, O4–H5; formed C1–O4, O3–H5
reaction energy: +241 kJ/mol

---

reactant: C[C:1](=O)[O:2]CB(O)O.C[OH:3]
product: C[C:1](=O)[O:3]C.OB(O)C[OH:2]
bonds: broken C1–O2, O3–H4; formed C1–O3, O2–H4
reaction energy: -3 kJ/mol

reactant: C[C:1](OCB(O)O)=[O:2].[CH3:3][OH:4]
product: C[CH:1](OCB(O)O)[OH:2].[CH2:3]=[O:4]
bonds: broken C3–H5, O4–H6; formed C1–H5, O2–H6
reaction energy: +96 kJ/mol

reactant: CC(=[O:1])[O:2][CH2:3]B(O)O.[CH3:4][OH:5]
product: CC([OH:1])=[O:2].OB(O)[CH3:3].[CH2:4]=[O:5]
bonds: broken O2–C3, C4–H6, O5–H7; formed O1–H7, C3–H6
reaction energy: +31 kJ/mol

---

reactant: CCCO[C:1](C)=[O:2].C[OH:3]
product: CCCO[C:1](C)([OH:2])[O:3]C
bonds: broken O3–H4; formed C1–O3, O2–H4
reaction energy: +2 kJ/mol

reactant: CCCO[C:2](=O)[CH3:1].C[OH:3]
product: CCCO[C:2](=O)[O:3]C.[CH4:1]
bonds: broken C1–C2, O3–H4; formed C1–H4, C2–O3
reaction energy: -33 kJ/mol

reactant: CCCO[C:1](C)=[O:2].O[CH3:3]
product: CCCO[C:1](C)([OH:2])[CH2:3]O
bonds: broken C3–H4; formed C1–C3, O2–H4
reaction energy: -2 kJ/mol

reactant: CCCO[C:2]([CH3:1])=[O:3].C[OH:4]
product: CCCO[C:2][OH:3].C[O:4][CH3:1]
bonds: broken C1–C2, O4–H5; formed C1–O4, O3–H5
reaction energy: +248 kJ/mol

---

reactant: CO[C:1](CC(C)C)=[O:2].C[OH:3]
product: CO[C:1](CC(C)C)([OH:2])[O:3]C
bonds: broken O3–H4; formed C1–O3, O2–H4
reaction energy: +16 kJ/mol

reactant: CO[C:2](=O)[CH2:1]C(C)C.C[OH:3]
product: CC(C)[CH3:1].CO[C:2](=O)[O:3]C
bonds: broken C1–C2, O3–H4; formed C1–H4, C2–O3
reaction energy: -23 kJ/mol

reactant: CO[C:1](CC(C)C)=[O:2].O[CH3:3]
product: CO[C:1](CC(C)C)([OH:2])[CH2:3]O
bonds: broken C3–H4; formed C1–C3, O2–H4
reaction energy: +17 kJ/mol